Calculated reaction energies (gas phase, electronic energies; ±0.6 kcal/mol)

reactant: F[CH:1](c1cc[cH:3]o1)[Cl:2]
product: F/[CH:1]=C1\C=C[CH:3]([Cl:2])O1
bonds: broken C1–Cl2; formed Cl2–C3
reaction energy: 14.1 kcal/mol

reactant: F[CH:1](c1cc[cH:3]o1)[Cl:2]
product: F/[CH:1]=C1/C=C[CH:3]([Cl:2])O1
bonds: broken C1–Cl2; formed Cl2–C3
reaction energy: 13.8 kcal/mol

reactant: Cl[CH:1](c1cc[cH:3]o1)[F:2]
product: Cl/[CH:1]=C1\C=C[CH:3]([F:2])O1
bonds: broken C1–F2; formed F2–C3
reaction energy: 6.7 kcal/mol

reactant: F[CH:1](Cl)[c:2]1ccc[o:3]1
product: F/[C:1](Cl)=[CH:2]/C=C\C=[O:3]
bonds: broken C1–H4, C2–O3; formed C2–H4
reaction energy: 15.2 kcal/mol

reactant: F[CH:1](Cl)c1cc[cH:2]o1
product: F/[C:1](Cl)=C1\C=C[CH2:2]O1
bonds: broken C1–H3; formed C2–H3
reaction energy: 18.0 kcal/mol